Computed activation energies (gas phase, no zero-point energy; closed-shell steps only; machine-learned potential, ±0.7 kcal/mol)

reaction, barrier (kcal/mol)
CC#C[C@]1(CC)C(=O)[C@H]1Br>>C=C.CC#CC1=C(O)C1Br  63.5
CC#C[C@]1(CC)C(=O)[C@H]1Br>>C=C.CC=C=C1C(=O)C1Br  64.3